Easiest reactions found, calculated (electronic energies, gas phase; reactants and products apart; machine-learned potential, ±0.6 kcal/mol)

C[C@@H]1O[C@]1(C)NCO
1. C/C(=N\CO)C(C)O; Ea = 31.1 kcal/mol, ΔE = -14.7 kcal/mol
2. CC(=O)C(C)NCO; Ea = 35.4 kcal/mol, ΔE = -21.4 kcal/mol
3. C=O.C[C@@H]1O[C@]1(C)N; Ea = 44.5 kcal/mol, ΔE = 14.6 kcal/mol  (loss of formaldehyde)
4. C=N[C@@]1(C)O[C@H]1C.O; Ea = 54.6 kcal/mol, ΔE = 9.6 kcal/mol  (loss of water)
5. C=CC(C)(O)NCO; Ea = 63.8 kcal/mol, ΔE = -11.1 kcal/mol

* * *

C[C@H]1[C@@]2(C)CC[C@]1(N)S2
1. C[C@@H]1C(N)=CC[C@@]1(C)S; Ea = 33.1 kcal/mol, ΔE = -1.8 kcal/mol
2. C/C=C(/N)CCC(C)=S; Ea = 35.1 kcal/mol, ΔE = 12.9 kcal/mol
3. C/C=C(/C)CCC(N)=S; Ea = 50.7 kcal/mol, ΔE = -1.0 kcal/mol

* * *

OCCCN=C=S.[SiH4]
1. [H][H].[SiH3]OCCCN=C=S; Ea = 36.0 kcal/mol, ΔE = -17.7 kcal/mol
2. OCCCN([SiH3])C=S; Ea = 36.2 kcal/mol, ΔE = -31.7 kcal/mol  (addition)
3. OCCC/N=C/S[SiH3]; Ea = 38.2 kcal/mol, ΔE = -25.9 kcal/mol  (addition)

* * *

CC1=C=NSSC1
1. CC1(C#N)CS1=S; Ea = 2.1 kcal/mol, ΔE = -22.6 kcal/mol  ([2,3] sigmatropic shift)

* * *

CBC.S=C=NCC1CC1
1. CB(C)CCCCN=C=S; Ea = 39.4 kcal/mol, ΔE = -39.5 kcal/mol

* * *

CCO.COCN=C=S
1. CCO/C(S)=N\COC; Ea = 37.9 kcal/mol, ΔE = -1.3 kcal/mol  (addition)

* * *

CC(=O)OCN=C=S.NN
1. CC(=O)NN.OCN=C=S; Ea = 27.4 kcal/mol, ΔE = -5.0 kcal/mol

* * *

C=C(C)C(CC)(CO)OC#N
1. CC/C(CO)=C(\C)CN=C=O; Ea = 18.4 kcal/mol, ΔE = -20.6 kcal/mol  ([3,3] sigmatropic shift)
2. C=C(C)/C(=C/C)CO.N=C=O; Ea = 26.1 kcal/mol, ΔE = -7.3 kcal/mol  (loss of isocyanic acid)
3. C=C(C)/C(=C/O)CC.N=C=O; Ea = 28.4 kcal/mol, ΔE = -12.8 kcal/mol  (loss of isocyanic acid)
4. C=C(C)C1(CC)COC(=N)O1; Ea = 55.4 kcal/mol, ΔE = -20.7 kcal/mol
5. C=C.CC(C)=C(CO)OC#N; Ea = 61.2 kcal/mol, ΔE = 28.0 kcal/mol  (loss of ethylene)

* * *

CSCN=C=S.Cl
1. CSCNC(=S)Cl; Ea = 28.4 kcal/mol, ΔE = -8.9 kcal/mol  (addition)
2. CSC/N=C(/S)Cl; Ea = 30.4 kcal/mol, ΔE = 1.5 kcal/mol  (addition)

* * *

CCC(O)(/C=N/N)OC
1. CCC(=O)/C=N/N.CO; Ea = 44.6 kcal/mol, ΔE = 9.1 kcal/mol  (loss of methanol)
2. C=O.CC/C(O)=C/NN; Ea = 55.1 kcal/mol, ΔE = 24.0 kcal/mol  (loss of formaldehyde)
3. CCC(O)(C#N)OC.N; Ea = 63.0 kcal/mol, ΔE = -14.4 kcal/mol  (loss of ammonia)
4. C/C=C(/C=N/N)OC.O; Ea = 72.5 kcal/mol, ΔE = 18.3 kcal/mol  (loss of water)
5. CC.COC(=O)/C=N/N; Ea = 85.4 kcal/mol, ΔE = 0.1 kcal/mol  (loss of ethane)